Isomers by computed energy, kJ/mol (gas phase, no zero-point energy; best shapes found; ±2 kJ/mol)

| isomer | energy |
|---|---|
| CC(C)=CC(N)O | 0 |
| CC(C)[C@H]1O[C@@H]1N | 40 |
| CC(C)[C@H]1N[C@@H]1O | 56 |

---

| isomer | energy |
|---|---|
| O=C/C=C(\Br)C=C=C1CN1 | 0 |
| OC=C=C(Br)C=C=C1CN1 | 102 |
| OC=C=C(Br)/C=C1/C2CN12 | 107 |